Isomers, calculated energies in kJ/mol (gas phase, no zero-point energy; best shapes found; machine-learned potential, ±3 kJ/mol)

CC1C=C/C(=C/F)C1=N < CC1CCN=C1C#CF < C/C=C/CC(F)=C=C=N < C=CC(C)C(=N)C#CF < C[C@H]1C(C#CF)=N[C@H]1C
0, 156, 164, 226, 243

CNC(=O)C(Br)(Br)NC < CN(C)C(Br)(Br)C(=N)O < CNC(Br)(Br)C(=N)OC
0, 72, 84